[1,2] shift of a group, calculated (electronic energies, gas phase; closed-shell steps only; from a machine-learned potential)

(barrier, reaction energy; kcal/mol)
CC(C)(C)/C=C\C=[OH+] | C[C+](C)C(C)/C=C\O | 15 ± 1 | +9 ± 1
C#CCP[N+](=O)[O-] | C#CCPON=O | 29 ± 1 | -8 ± 1
NCCPCF | C=[PH](F)CCN | 59 ± 1 | -8 ± 1
CC(=O)OPC[N+](=O)[O-] | CC(=O)OPCON=O | 66 ± 1 | +4 ± 1
O=[N+]([O-])CPc1ccncc1 | O=NOCPc1ccncc1 | 68 ± 1 | +3 ± 1
CS(=O)(=O)CPC(F)F | CS(=O)(=O)C[PH](F)=CF | 69 ± 1 | +13 ± 1
CPCN | C=[PH](C)N | 77 ± 1 | +11 ± 1
C/[S+]=C(/COC(F)(F)F)OC(C)(C)C | C/[S+]=C(\COC(F)(F)F)[O+](C)[C-](C)C | 117 ± 2 | +96 ± 2